Calculated start, saddle point and product (gas phase, no zero-point energy; from a machine-learned potential, ±0.04 eV)

C#CCNC(=S)Nc1ccc(C)cc1 → Cc1ccc(NC2=NCC=CS2)cc1

26
reactant, positions in Å
N -0.352 -0.009 2.086
C 0.045 1.293 2.212
S 0.126 1.986 3.729
N 0.349 1.942 1.070
C -0.332 -0.815 0.927
C -0.965 -0.432 -0.254
C -0.894 -1.255 -1.374
C -0.241 -2.484 -1.335
C -0.183 -3.379 -2.540
C 0.341 -2.879 -0.129
C 0.313 -2.052 0.983
C 0.868 3.297 1.065
C 0.522 3.971 -0.190
C 0.242 4.517 -1.225
H -0.402 -0.478 2.976
H 0.396 1.419 0.211
H -1.524 0.493 -0.294
H -1.366 -0.938 -2.296
H -0.895 -4.200 -2.450
H 0.808 -3.813 -2.654
H -0.420 -2.831 -3.449
H 0.844 -3.835 -0.064
H 0.801 -2.348 1.901
H 0.429 3.814 1.918
H 1.954 3.302 1.209
H -0.004 5.027 -2.129

26
transition state, 3.26 eV above the reactant
N -0.680 0.707 1.372
C -0.158 1.872 0.981
S -0.493 3.277 2.006
N 0.547 1.970 -0.146
C -0.451 -0.525 0.678
C -1.156 -0.786 -0.491
C -0.940 -1.975 -1.169
C -0.024 -2.916 -0.697
C 0.190 -4.206 -1.437
C 0.672 -2.635 0.477
C 0.463 -1.446 1.167
C 1.471 3.148 -0.024
C 0.411 4.138 -0.372
C -0.479 4.393 0.620
H -1.371 0.729 2.104
H -0.082 2.823 -0.929
H -1.852 -0.050 -0.867
H -1.484 -2.172 -2.084
H -0.599 -4.921 -1.202
H 1.142 -4.659 -1.172
H 0.175 -4.043 -2.514
H 1.392 -3.349 0.853
H 1.018 -1.224 2.069
H 1.921 3.207 0.970
H 2.236 3.041 -0.786
H -1.411 4.925 0.496

26
product, -0.88 eV relative to the reactant
N -0.723 0.629 1.379
C -0.183 1.796 0.879
S -0.695 3.212 1.846
N 0.601 1.830 -0.115
C -0.459 -0.615 0.725
C -1.161 -0.987 -0.418
C -0.909 -2.214 -1.016
C 0.052 -3.084 -0.497
C 0.299 -4.421 -1.136
C 0.757 -2.688 0.637
C 0.505 -1.464 1.247
C 1.254 3.103 -0.410
C 0.296 4.258 -0.424
C -0.595 4.397 0.557
H -1.644 0.732 1.771
H 0.311 4.961 -1.247
H -1.890 -0.309 -0.838
H -1.458 -2.496 -1.905
H -0.487 -5.128 -0.869
H 1.249 -4.840 -0.811
H 0.315 -4.339 -2.222
H 1.509 -3.346 1.052
H 1.050 -1.159 2.130
H 2.023 3.286 0.349
H 1.757 3.006 -1.369
H -1.315 5.200 0.608

Changing bonds at start, saddle and product (Å; atoms numbered as listed): N4-H16 1.01, 1.32, 3.34; S3-C14 5.57, 1.78, 1.75; C13-H16 2.59, 1.51, 1.08